Easiest reactions found, calculated (electronic energies, gas phase; reactants and products apart; closed-shell steps only; from a machine-learned potential)

Reactions of O=CC1COC1.OC1=CCNO1

| product | barrier (kcal/mol) | reaction energy (kcal/mol) | kind |
|---|---|---|---|
| O=C1ONC[C@H]1[C@@H](O)C1COC1 | 3.3 ± 0.8 | -42.9 ± 0.8 | addition |
| O=C1ONC[C@H]1[C@H](O)C1COC1 | 3.9 ± 0.8 | -42.0 ± 0.8 | addition |

* * *

Reactions of CC(N)C#CO

| product | barrier (kcal/mol) | reaction energy (kcal/mol) | kind |
|---|---|---|---|
| CC([NH3+])C#C[O-] | 37.7 ± 0.4 | 11.8 ± 0.4 | [1,5] hydrogen shift |
| CC1[C-]=C(O)[NH2+]1 | 47.8 ± 0.4 | 42.5 ± 0.4 | ring closure (ring of 4) |
| CC(N)C=C=O | 61.0 ± 0.4 | -30.9 ± 0.4 |  |
| C=CC#CO.N | 72.6 ± 0.4 | 14.2 ± 0.4 | loss of ammonia |
| C#CO.CC=N | 76.3 ± 0.4 | 19.8 ± 0.4 |  |
| CC1N/C1=C/O | 79.2 ± 0.5 | -0.1 ± 0.4 |  |

* * *

Reactions of C/N=C/Cc1ccc(OC)cc1

| product | barrier (kcal/mol) | reaction energy (kcal/mol) | kind |
|---|---|---|---|
| C/N=C/Cc1ccccc1.C=O | 108.7 ± 0.9 | 12.9 ± 0.8 | loss of formaldehyde |

* * *

Reactions of C/N=C(/CBr)C(N)=O

| product | barrier (kcal/mol) | reaction energy (kcal/mol) | kind |
|---|---|---|---|
| C=N/C(CBr)=C(/N)O | 41.3 ± 0.6 | 10.2 ± 0.6 | [1,5] hydrogen shift |
| C/N=C(/CBr)C(=N)O | 48.1 ± 0.6 | 11.7 ± 0.6 | [1,3] hydrogen shift |
| CN/C(=C/Br)C(N)=O | 59.0 ± 0.6 | 0.4 ± 0.6 | [1,3] hydrogen shift |
| Br.C=NC(=C)C(N)=O | 60.7 ± 0.6 | 15.6 ± 0.6 | loss of hydrogen bromide |
| C=[NH+]/C(CBr)=C(/N)[O-] | 62.0 ± 0.6 | 10.4 ± 0.6 | [1,2] hydrogen shift |
| C/N=C/CBr.N=C=O | 81.9 ± 0.6 | 13.8 ± 0.6 | loss of isocyanic acid |

* * *

Reactions of C/C=C(/N)COSO

| product | barrier (kcal/mol) | reaction energy (kcal/mol) | kind |
|---|---|---|---|
| CCC1(N)COS1=O | 22.1 ± 0.6 | -12.2 ± 0.6 |  |
| CCC1(N)COSO1 | 31.8 ± 0.6 | -7.8 ± 0.6 |  |

* * *

Reactions of BC/C=N/CC.N/C(Br)=C\Cl

| product | barrier (kcal/mol) | reaction energy (kcal/mol) | kind |
|---|---|---|---|
| BCC(Br)NCC.N=C=CCl | 19.5 ± 0.8 | 10.0 ± 0.8 |  |
| CC[NH+]1[BH2-]CC1C(Cl)C(=N)Br | 20.8 ± 0.8 | -36.8 ± 0.8 |  |
| BCCN(CC)C(Cl)C(=N)Br | 51.4 ± 0.8 | -15.0 ± 0.8 | addition |